Calculated reactions, lowest barriers found (gas phase, no zero-point energy; reactants and products apart; closed-shell steps only)

CC(C)(C)C(F)(Cl)N=S
* C=C(C)C.F/C(Cl)=N/S, Ea = 35.2 ± 2.1 kcal/mol, ΔE = 6.9 ± 2.1 kcal/mol
* C=C(C)C.F/C(Cl)=N\S, Ea = 37.0 ± 2.1 kcal/mol, ΔE = 7.9 ± 2.1 kcal/mol
* CC(C)(C)/C(F)=N\SCl, Ea = 37.8 ± 2.1 kcal/mol, ΔE = -17.3 ± 2.1 kcal/mol  ([1,3] shift of a group)
* CC(C)(C)/C(Cl)=N/SF, Ea = 50.2 ± 2.1 kcal/mol, ΔE = -14.8 ± 2.1 kcal/mol  ([1,3] shift of a group)


OCC1CNCC1=S
* C=O.SC1=CCNC1, Ea = 39.7 ± 0.6 kcal/mol, ΔE = 24.8 ± 0.6 kcal/mol  (loss of formaldehyde)
* OCC1=C(S)CNC1, Ea = 53.3 ± 0.6 kcal/mol, ΔE = 4.4 ± 0.6 kcal/mol
* C=NC/C(S)=C\CO, Ea = 54.6 ± 0.6 kcal/mol, ΔE = 19.4 ± 0.6 kcal/mol
* O/C=C/CNCC=S, Ea = 59.4 ± 0.6 kcal/mol, ΔE = 20.4 ± 0.6 kcal/mol
* OC[C@@H]1CN2C[C@]12S, Ea = 70.4 ± 0.6 kcal/mol, ΔE = 33.4 ± 0.6 kcal/mol
* C1NC[C@@H]2SOC[C@@H]12, Ea = 83.9 ± 0.6 kcal/mol, ΔE = 17.8 ± 0.6 kcal/mol
* C=O.S=C1CCNC1, Ea = 93.8 ± 0.6 kcal/mol, ΔE = 21.6 ± 0.6 kcal/mol  (loss of formaldehyde)


CP(C)C(=O)F.OC(S)=C=S
* CP(C)C(O)(F)C(=S)C(=O)S, Ea = 18.1 ± 0.8 kcal/mol, ΔE = -26.9 ± 0.8 kcal/mol  (addition)
* CP(C)C(O)(F)C(=S)C(O)=S, Ea = 22.5 ± 0.8 kcal/mol, ΔE = -23.4 ± 0.8 kcal/mol  (addition)


C=CC(O)(F)S.N=CC(O)CO
* N=C[C@@H](CO)OCC[C@](O)(F)S, Ea = 57.7 ± 0.8 kcal/mol, ΔE = -14.5 ± 0.8 kcal/mol  (addition)
* C=CC(O)(F)SC=N.OCCO, Ea = 78.7 ± 0.8 kcal/mol, ΔE = 6.2 ± 0.8 kcal/mol


COO/C(C)=C/O
* C=O.CC(=O)CO, Ea = 5.9 ± 0.3 kcal/mol, ΔE = -58.4 ± 0.3 kcal/mol  (loss of formaldehyde)


CCC[C@@H](C)[C@H](C)CN
* C=C(C)C(C)CCC.N, Ea = 78.3 ± 0.7 kcal/mol, ΔE = 10.7 ± 0.6 kcal/mol  (loss of ammonia)


C=CC(C)(CCC)OCO
* C/C=C(\C)CCC.O=CO, Ea = 41.3 ± 0.4 kcal/mol, ΔE = -13.0 ± 0.4 kcal/mol  (loss of formic acid)
* C=CC(C)(O)CCC.C=O, Ea = 48.9 ± 0.4 kcal/mol, ΔE = 14.3 ± 0.4 kcal/mol  (loss of formaldehyde)
* CCC[C@@]1(C)OCO[C@H]1C, Ea = 55.4 ± 0.4 kcal/mol, ΔE = -14.6 ± 0.4 kcal/mol
* CCC[C@@]1(C)OCO[C@@H]1C, Ea = 56.6 ± 0.4 kcal/mol, ΔE = -14.8 ± 0.4 kcal/mol
* C=CC(=C)CCC.OCO, Ea = 62.2 ± 0.4 kcal/mol, ΔE = 11.6 ± 0.4 kcal/mol
* CCCC1(C)CCOCO1, Ea = 68.8 ± 0.4 kcal/mol, ΔE = -13.4 ± 0.4 kcal/mol
* CCC[C@@]1(C)O[C@H](O)[C@@H]1C, Ea = 91.5 ± 0.4 kcal/mol, ΔE = -10.0 ± 0.4 kcal/mol
* CC1(OCO)CCCCC1, Ea = 102.7 ± 0.4 kcal/mol, ΔE = -22.9 ± 0.4 kcal/mol


CCS/C(C)=C/N(C)P
* C=C.CC(=S)CN(C)P, Ea = 54.4 ± 0.6 kcal/mol, ΔE = 25.9 ± 0.6 kcal/mol  (loss of ethylene)
* CCSC(C)/C=[N+](\C)[PH-], Ea = 63.2 ± 0.7 kcal/mol, ΔE = 15.9 ± 0.7 kcal/mol  ([1,4] hydrogen shift)